Reactions found by calculation (electronic energies, gas phase; products apart)

OC[C@H]1CN[CH:1]=[CH:2][C@H]1[SH:3] → OC[C@H]1CN[C@@H:1]2[CH2:2][C@H]1[S:3]2 (rearrangement): broken S3–H4; formed C1–S3, C2–H4; Ea = 37 ± 1 kcal/mol   reaction energy 7 ± 1 kcal/mol

S[C@H]1[C@@H](C[OH:1])CN[CH:2]=[CH:3]1 → S[C@H]1[C@@H]2CN[CH2:2][C@H:3]1[O:1]C2 (rearrangement): broken O1–H4; formed O1–C3, C2–H4; Ea = 71 ± 1 kcal/mol   reaction energy -2 ± 1 kcal/mol

O[CH2:1][C@H:2]1CN[CH:3]=C[C@H:4]1S → O/[CH:1]=[CH:2]\CN[CH2:3]/C=[CH:4]/S (rearrangement): broken C1–H5, C2–C4; formed C3–H5; Ea = 73 ± 1 kcal/mol   reaction energy 25 ± 1 kcal/mol

S[C@@H]1C=CNC[C@@H:3]1[CH2:2][OH:1] → SC1C=CNC[C:3]1=[CH2:2].[OH2:1] (loss of water): broken O1–C2, C3–H4; formed O1–H4; Ea = 74 ± 1 kcal/mol   reaction energy 12 ± 1 kcal/mol

OC[C@H]1[CH2:1][NH:2]C=C[C@H:3]1S → OCC([CH3:1])/[C:3](S)=C\C=[NH:2] (rearrangement): broken C1–N2, C3–H4; formed C1–H4; Ea = 96 ± 2 kcal/mol   reaction energy 12 ± 1 kcal/mol

S[C@@H]1C=CNC[C@@H:3]1[CH2:2][OH:1] → SC1C=CNC[CH2:3]1.[O:1]=[CH2:2] (loss of formaldehyde): broken O1–H4, C2–C3; formed C3–H4; Ea = 98 ± 1 kcal/mol   reaction energy 20 ± 1 kcal/mol